Loss of hydrogen chloride, calculated reaction energy (gas phase, electronic energies; products apart; closed-shell steps only; machine-learned potential, ±2 kJ/mol)

(reaction energy; kJ/mol)
CC(Cl)C1=C(O)C(C)(C)SC1 → C/C=C1/CSC(C)(C)C1=O.Cl: 37
C=C=C1CC(Cl)N(CC)C1 → C=C=C1C=CN(CC)C1.Cl: 80
C[C@H]1CN[C@]1(P)Cl → CC1=C(P)NC1.Cl: 93
C[C@]1(N=O)CN[C@H]1Cl → CC1(N=O)C=NC1.Cl: 76
N[C@H](O)[C@](O)(Cl)CS → Cl.NC(O)C(=O)CS: 47
COC#CC1(Cl)CN1 → COC#CC1=NC1.Cl: 75
CC(S)(Cl)CS → C/C(S)=C\S.Cl: 73
C#C[C@H]1OCC[C@@H]1Cl → C#CC1C=CCO1.Cl: 80
C=C(C)[SiH2]C#CC(C)Cl → C=C(C)[SiH]=C=C=CC.Cl: 156
C#C[C@H]1OCC[C@@H]1Cl → C#CC1=CCCO1.Cl: 53
Cl[C@H](Br)[C@H]1CO1 → Br/C=C1\CO1.Cl: 106
C/C(Cl)=C(/Cl)C1CO1 → C=C=C(Cl)C1CO1.Cl: 137